[R]COC with hydroxide (hydrogen transfer between molecules): calculated barriers for 5 substituents R (gas phase, no zero-point energy; relative to the pair in contact; products in contact; lowest routes found; machine-learned potential)

R = trimethylsilyl: COC[Si](C)(C)C.[OH-] → CO[CH-][Si](C)(C)C.O

barrier, reaction energy (kcal/mol)
- acetyl  4.9 ± 0.3  -16.2 ± 0.3
- ethynyl  5.2 ± 0.2  -0.6 ± 0.2
- trifluoromethoxy  6.7 ± 0.6  +4.2 ± 0.6
- fluoromethyl  9.5 ± 0.4  +8.1 ± 0.4
- trimethylsilyl  10.0 ± 0.6  +8.2 ± 0.6